Substituent effects on [R][SiH2]OC (loss of formaldehyde), calculated (electronic energies, gas phase; products apart; closed-shell steps only; lowest routes found)

R = methylthio: CO[SiH2]SC → C=O.CS[SiH3]

R,barrier / kJ/mol,reaction energy / kJ/mol
trimethylsilyl,311 ± 2,187 ± 2
bromo,314 ± 1,212 ± 1
fluoro,315 ± 1,223 ± 1
chloro,316 ± 1,214 ± 1
methoxy,316 ± 1,222 ± 1
silyl,317 ± 1,187 ± 1
dimethylphosphino,318 ± 2,196 ± 2
mercapto,320 ± 1,212 ± 1
cyano,322 ± 1,203 ± 1
2-thienyl,323 ± 2,206 ± 2
difluoromethyl,323 ± 2,202 ± 2
hydroxy,325 ± 1,225 ± 1
fluoromethyl,325 ± 2,201 ± 1
aminomethyl,326 ± 1,203 ± 1
phenyl,327 ± 3,204 ± 3
chloromethyl,328 ± 1,203 ± 1
methoxymethyl,329 ± 2,199 ± 2
methylthio,329 ± 2,211 ± 1
ethynyl,330 ± 1,202 ± 2
cyclobutyl,331 ± 2,202 ± 2
propynyl,332 ± 2,203 ± 2
ethyl,332 ± 1,202 ± 1
tert-butyl,333 ± 2,202 ± 2
H,334 ± 1,192 ± 1
cyanomethyl,334 ± 2,205 ± 2
isopropyl,335 ± 2,201 ± 2
methyl,335 ± 1,202 ± 1
methoxycarbonyl,335 ± 2,204 ± 2
cyclopropyl,335 ± 2,203 ± 2
carbamoyl,337 ± 2,207 ± 2
hydroxymethyl,338 ± 1,204 ± 1
2-oxopropyl,339 ± 2,205 ± 2
trifluoromethoxy,354 ± 2,223 ± 2